Addition, calculated reaction energy and barrier (gas phase, electronic energies; relative to separate molecules; closed-shell steps only)

(reaction energy, barrier; kJ/mol)
C=C(P)C=O.NSC(O)=C=O | NSC(=O)C(=O)CC(P)C=O | -218 ± 3 | 70 ± 4
C=P.CC#C/C=C\O | C=C=C(/C=C\O)PC | -111 ± 2 | 85 ± 3
Br.O/C=C\Br | OC(Br)CBr | -80 ± 2 | 101 ± 1
CC(=O)/C=C/O.S | CC(O)(S)/C=C/O | -16 ± 2 | 141 ± 2
BO.C[Si](C)(C)/C=C\O | BOC(O)C[Si](C)(C)C | -69 ± 3 | 175 ± 3
O/C=C\CCO.O=CO | OC/C=C/C(O)C(O)O | +7 ± 2 | 188 ± 2
C=C/C=C\O.c1ccncc1 | C=C[C@H](C=O)[C@H]1C=NC=CC1 | +28 ± 3 | 189 ± 3
CC(C)(C)/C=C/O.NO | CC(C)(C)CC(O)ON | -95 ± 3 | 194 ± 3
C=CO.COO | COOCCO | -63 ± 1 | 222 ± 2
C=CO.CO | OCCCO | -99 ± 1 | 284 ± 8